Computed reactions and their energies (gas phase, electronic energies; relative to separate molecules; products apart, ions in contact; closed-shell steps only)

**C[BH-](C)[O+](C)CC1CO1**
→ C[BH-](C)[O+](C)CC(C)=O: ΔE -26.9 ± 0.6 kcal/mol
→ COCC(C)OB(C)C: ΔE -70.0 ± 0.6 kcal/mol
→ C=[B-](C)[O+](C)CCCO: ΔE -7.1 ± 0.6 kcal/mol
→ CC1CO1.COB(C)C: ΔE -41.3 ± 0.6 kcal/mol
→ C=COC.C=O.CBC: ΔE 15.7 ± 0.6 kcal/mol
→ C=C1CO1.C[OH+][BH-](C)C: ΔE 23.3 ± 0.6 kcal/mol
→ CBOCC1CO1.CC: ΔE -33.1 ± 0.6 kcal/mol
**C/C=N/NC=N.CC1(OP)CC1**
→ C/C=N/NCNPOC1(C)CC1: ΔE -23.6 ± 0.8 kcal/mol
**C=CSC1=C(N)C(F)C=C1O**
→ C=CSC1=C(O)C=CC1(N)F: ΔE 0.3 ± 0.8 kcal/mol
→ C[C@@H]1S[C@]12C(=N)[C@H](F)C=C2O: ΔE -5.9 ± 0.8 kcal/mol
→ C=CSC1=C(O)C=C(F)C1N: ΔE 8.0 ± 0.8 kcal/mol
→ C=C.N=C1C(=S)C(O)=CC1F: ΔE 17.5 ± 0.8 kcal/mol
→ C[C@@H]1OC2=C[C@H](F)C(N)=C2S1: ΔE -5.0 ± 0.8 kcal/mol
→ NC1=C=C(O)[C@@H](CC=S)[C@@H]1F: ΔE 33.1 ± 0.8 kcal/mol
→ C#C.N[C@@H]1C(=S)C(O)=C[C@H]1F: ΔE 34.9 ± 0.8 kcal/mol
**C/C(O)=C(\O)P.S=C1NCCS1**
→ C[C@@](O)(C(=O)P)[C@@]1(S)NCCS1: ΔE -11.2 ± 0.8 kcal/mol
**C=C1NCC=C[B-]12O[N+]2(C)C**
→ CC1=NCC=C[B-]12O[N+]2(C)C: ΔE -3.2 ± 0.8 kcal/mol
→ C=C1NCC=C[B-]1(O)[N+](=C)C: ΔE -36.7 ± 0.8 kcal/mol
→ Cc1[nH+]ccc[b-]1ON(C)C: ΔE -17.7 ± 0.8 kcal/mol
**CC1C=C(C(=N)N)C=N1**
→ CC1=NC=C(C(=N)N)C1: ΔE -2.9 ± 0.6 kcal/mol
→ CC1C=NC=C1C(=N)N: ΔE 2.1 ± 0.6 kcal/mol
→ Cn1ccc(C(=N)N)c1: ΔE -10.0 ± 0.6 kcal/mol
→ CC1C=C(C#N)C=N1.N: ΔE 10.7 ± 0.6 kcal/mol
→ N=C(N)C1=CN[C@@H]2C[C@H]12: ΔE 16.7 ± 0.6 kcal/mol
→ C[C@@H]1C[C@@]2(C=N1)N=C2N: ΔE 27.7 ± 0.6 kcal/mol
**F[C@@]12O[C@@H]1C/C2=N/Br**
→ N#CCC1[O+]=C1F.[Br-]: ΔE 28.7 ± 2.1 kcal/mol
→ F[C-]1[O+]=CC/C1=N/Br: ΔE 13.6 ± 2.1 kcal/mol
→ OC1(F)C=C/C1=N/Br: ΔE -24.1 ± 0.6 kcal/mol
**O=C1O[C@@H]2C(=O)[C@]12F**
→ O=C=C(F)C(=O)C=O: ΔE -25.7 ± 0.6 kcal/mol
→ O=C1C=C1F.O=C=O: ΔE -27.9 ± 0.6 kcal/mol
**O=C1CNC(O)C1**
→ NCC(=O)CC=O: ΔE 7.2 ± 0.5 kcal/mol
→ O.O=C1CC=NC1: ΔE 10.0 ± 0.5 kcal/mol
→ CC(=O)C/N=C/O: ΔE 3.0 ± 0.5 kcal/mol
→ O[C@@]12CN[C@@H](C1)O2: ΔE 26.6 ± 0.5 kcal/mol
→ OC1=CC(O)NC1: ΔE 10.2 ± 0.5 kcal/mol
→ OC1=CNC(O)C1: ΔE 11.9 ± 0.5 kcal/mol
→ O[C@@H]1C[C@@]2(O)CN12: ΔE 39.4 ± 0.5 kcal/mol
**C=C(C)C(CC)OC=N**
→ CC/C=C(\C)CNC=O: ΔE -14.4 ± 0.6 kcal/mol
→ CCC=C(C)C.N=C=O: ΔE -7.7 ± 0.6 kcal/mol
→ CC1(C)CCC1OC=N: ΔE 1.8 ± 0.6 kcal/mol
→ C=C(C)C(O)CC.[C-]#[NH+]: ΔE 28.4 ± 0.6 kcal/mol
**C=C(C)CC(O)(C=N)C(C)=S**
→ C=C1SC[C@@H](C)C[C@@]1(O)C=N: ΔE -14.8 ± 0.8 kcal/mol
→ CC(=S)C1(O)C=C(C)CNC1: ΔE -12.3 ± 0.8 kcal/mol
→ CC(=S)[C@@]1(C=N)C[C@H](C)CO1: ΔE -7.8 ± 0.8 kcal/mol
→ C=C(C)CC(=O)C=N.CC=S: ΔE 16.4 ± 0.8 kcal/mol
→ C=C(C)C.CC(=S)C(=O)C=N: ΔE 15.5 ± 0.8 kcal/mol
**C=CC(C)(CN)C(C)=C=CBr**
→ C=C[C@@]1(C)CNC=C(Br)[C@@H]1C: ΔE -31.9 ± 0.8 kcal/mol
→ CC1(CN)CCCC1=C=CBr: ΔE -19.4 ± 0.8 kcal/mol
→ CC(=C=CBr)[C@@]1(C)CN[C@H]1C: ΔE 4.0 ± 0.8 kcal/mol
→ C=C[C@@]1(C)CN[C@H](Br)C=C1C: ΔE -37.9 ± 0.8 kcal/mol